Calculated start, saddle point and product (gas phase, electronic energies; from a machine-learned potential, ±2 kJ/mol)

C/C(F)=N\SC(=O)F → C/C(F)=N/C(=O)SF

Start (Å)
C -0.2 -1.9 0.5
C -0.5 -0.5 1.0
F -1.0 -0.5 2.2
N -0.3 0.6 0.5
S 0.5 0.7 -1.0
C 0.5 2.4 -1.2
O 0.2 3.3 -0.5
F 1.1 2.7 -2.4
H 0.2 -1.9 -0.5
H -1.2 -2.5 0.5
H 0.5 -2.4 1.2

Saddle point (Å), 200 kJ/mol above the start
C -0.2 -1.8 0.4
C -0.4 -0.4 0.9
F -1.0 -0.4 2.2
N -0.2 0.7 0.4
S 0.6 0.9 -1.3
C 0.2 2.3 -0.5
O 0.0 3.4 -0.2
F 1.2 1.8 -2.7
H 0.3 -1.8 -0.5
H -1.1 -2.3 0.4
H 0.5 -2.3 1.1

Product (Å), +49 kJ/mol from the start
C -0.5 -1.7 1.1
C -0.3 -0.3 0.7
F -0.7 0.5 1.6
N 0.2 0.0 -0.5
S 1.1 1.2 -2.4
C 0.4 1.4 -0.8
O 0.0 2.4 -0.3
F 1.3 2.8 -2.8
H -0.2 -2.4 0.3
H -1.6 -1.9 1.3
H 0.0 -1.9 2.0

Changing bonds at start, saddle and product (Å; atoms numbered as listed): N4–S5 1.68, 1.91, 2.48; C6–F8 1.35, 2.41, 2.56; N4–C6 2.58, 1.91, 1.42; S5–F8 2.49, 1.73, 1.60